Isomers, calculated energies in eV (electronic energies, gas phase; best shapes found; ±0.02 eV)

C[C@@]1(F)[C@@H](N)CNN1O < C[C@](F)(N=O)[C@@H](N)CN < CC(F)(N=O)[C-](N)C[NH3+]
0.00, 0.11, 2.54

C=C([SiH3])/C(F)=C/C=N < N/C=C1\CC([SiH3])=C1F < C=C([SiH3])C(F)=C=CN < C/C([SiH3])=C(/F)C#CN < CC1([SiH3])C(F)=C1C=N < FC1=C([SiH3])C[NH2+]C=[C-]1
0.00, 0.44, 0.83, 0.88, 1.88, 2.32

C[C@H](Br)[C@H](N)C=N < CC(Br)/C(N)=C\N < C[C@H](Br)[C@@H]1N[C@H]1N
0.00, 0.03, 0.53

CC(=S)OC(C)C < CC(=S)CC(C)O < C[C@H]1C[C@](C)(S)O1
0.00, 0.31, 0.69

CO[B-]1(C)C=[NH+]NS1 < COB(C)/C=[NH+]/N[S-] < CO[B-]1(C)SC1[NH+]=N < COB(C)C1NNS1
0.00, 0.21, 0.23, 0.45

CCCC(C)(C)C(N)=O < CCCC(C)CC(N)=O < CCC[C@]1(C)C[C@@]1(N)O < CCC[C@]1(C)[CH-][C@@]1([NH3+])O
0.00, 0.03, 1.53, 4.62